Computed barriers and reaction energies (electronic energies, gas phase; reactants and products apart; closed-shell steps only; machine-learned potential)

CCB(O)[NH2:2].FC(=S)/N=[CH:1]\Cl>>CCB(O)[NH2+:2][CH:1](Cl)/N=C(/F)[S-]
formed C1-N2
barrier 58 ± 3 kJ/mol   energy change 10 ± 3 kJ/mol

CCB(N)[OH:3].F[C:1](/N=C\Cl)=[S:2]>>CCB(N)[O:3][C:1](F)(/N=C\Cl)[SH:2]
broken O3-H4; formed C1-O3, S2-H4
barrier 134 ± 3 kJ/mol   energy change -38 ± 3 kJ/mol

CCB(N)[OH:3].FC(=S)/N=[CH:1]\[Cl:2]>>CCB(N)[O:3]/[CH:1]=N\C(F)=S.[ClH:2]
broken C1-Cl2, O3-H4; formed C1-O3, Cl2-H4
barrier 157 ± 3 kJ/mol   energy change -18 ± 3 kJ/mol

C[CH2:3]B(N)O.FC(/N=[CH:2]\Cl)=[S:1]>>C[C@@H:3](B(N)O)[C@H:2](Cl)/N=C(/F)[SH:1]
broken C3-H4; formed S1-H4, C2-C3
barrier 160 ± 3 kJ/mol   energy change -88 ± 3 kJ/mol

CCB(O)[NH2:3].S=[C:2](/N=C\Cl)[F:1]>>CCB(O)[NH:3][C:2](=S)/N=C\Cl.[FH:1]
broken F1-C2, N3-H4; formed F1-H4, C2-N3
barrier 174 ± 3 kJ/mol   energy change -74 ± 3 kJ/mol

CCB(N)[OH:3].S=[C:2](/N=C\Cl)[F:1]>>CCB(N)[O:3][C:2](=S)/N=C\Cl.[FH:1]
broken F1-C2, O3-H4; formed F1-H4, C2-O3
barrier 179 ± 3 kJ/mol   energy change -26 ± 3 kJ/mol

---

CO[CH:3]([CH2:2]C#[CH:1])[CH2:4]C>>C(=[CH2:1])=[CH2:2].CO/[CH:3]=[CH:4]\C
broken C2-C3, C4-H5; formed C1-H5
barrier 259 ± 1 kJ/mol   energy change 98 ± 1 kJ/mol

CO[CH:3]([CH2:2]C#[CH:1])[CH2:4]C>>C(=[CH2:1])=[CH2:2].CO/[CH:3]=[CH:4]/C
broken C2-C3, C4-H5; formed C1-H5
barrier 262 ± 1 kJ/mol   energy change 92 ± 1 kJ/mol

COC(C[C:2]#[CH:1])C[CH3:3]>>COC1C[C:2](=[CH2:1])[CH2:3]C1
broken C3-H4; formed C1-H4, C2-C3
barrier 344 ± 8 kJ/mol   energy change -117 ± 1 kJ/mol